Loss of hydrogen chloride, calculated barrier and reaction energy (gas phase, no zero-point energy; products apart; closed-shell steps only; from a machine-learned potential)

(barrier, reaction energy; kJ/mol)
COC1(Cl)CCCO1>>COC1=CCCO1.Cl  100 ± 2  94 ± 2
CO[C@H]1O[C@](O)(Cl)CC1=O>>COC1OC(O)=CC1=O.Cl  107 ± 3  39 ± 3
NC(Cl)CO>>Cl.N=CCO  112 ± 2  77 ± 1
COC1(Cl)CCP(Cl)C1>>COC1=CCP(Cl)C1.Cl  133 ± 3  67 ± 3
C=C(C)C(Cl)CO>>C=C(C)CC=O.Cl  234 ± 2  34 ± 2
OCC(Cl)C1CC1>>Cl.OCC=C1CC1  260 ± 2  133 ± 2
C=C(Cl)C(C)(C)O>>C#CC(C)(C)O.Cl  275 ± 2  136 ± 2
OCC(Cl)CCl>>C=C(Cl)CO.Cl  288 ± 2  83 ± 2
OCC(Cl)C(F)(F)F>>Cl.O/C=C/C(F)(F)F  306 ± 2  52 ± 2
CC1(Cl)[C@H](Cl)[C@H]1Cl>>C=C1[C@H](Cl)[C@H]1Cl.Cl  306 ± 2  122 ± 2